Computed reactions, easiest found (gas phase, no zero-point energy; closed-shell steps only; ±1 kcal/mol)

**CS(=O)C(=C=O)Cc1ccc(F)cc1**

| product | barrier (kcal/mol) | reaction energy (kcal/mol) | kind |
|---|---|---|---|
| [CH2-][S+]1OC(=O)C1Cc1ccc(F)cc1 | 60.6 | -1.3 |  |
| C[S+](O)C1=C([O-])C1c1ccc(F)cc1 | 63.6 | 43.2 |  |
| CS(=O)/C(C=O)=C\c1ccc(F)cc1 | 66.3 | -0.1 | [1,3] hydrogen shift |